Computed barriers for different R in [R]CC=O with acetaldehyde enolate (hydrogen transfer between molecules) (electronic energies, gas phase; relative to the pair in contact; products in contact; lowest routes found; from a machine-learned potential, ±2 kJ/mol)

R = 4-pyridyl: C=C[O-].O=CCc1ccncc1 → C=CO.[O-]/C=C/c1ccncc1

barrier relative to R = H, reaction energy (kJ/mol)
4-fluorophenyl: -5, -11
tert-butyl: 7, 29
H: 0, 17
oxiranyl: 0, -2
dimethylamino: 17, 28
4-pyridyl: -11, -28
(R = H: 39 kJ/mol)